Computed reactions and their energies (electronic energies, gas phase; products apart; closed-shell steps only)

Reactant: C=C1[C@](O)(F)[C@@]1(C)CF
Product: C=C(C)C(=C)C(=O)F.F
Reaction energy: -139 ± 3 kJ/mol

Reactant: ClCCc1cccc(Br)c1
Product: C=Cc1cccc(Br)c1.Cl
Reaction energy: +71 ± 3 kJ/mol

Reactant: ClCCc1cccc(Br)c1
Product: ClC/C=C1\C=CCC(Br)=C1
Reaction energy: +110 ± 3 kJ/mol

Reactant: ClCCc1cccc(Br)c1
Product: ClCCC1=C=CC=C(Br)C1
Reaction energy: +314 ± 3 kJ/mol

Reactant: C#CCCc1cccc(OC(F)(F)F)c1
Product: C=C=CC1C=CC(OC(F)(F)F)=CC1=C
Reaction energy: +123 ± 4 kJ/mol

Reactant: C#CCCc1cccc(OC(F)(F)F)c1
Product: FC(F)(F)OC1=C[C@H]2CC=C=C[C@@H]2C=C1
Reaction energy: +180 ± 4 kJ/mol

Reactant: CC(C)(Br)C1=CC1
Product: CC(C)=C1CC1Br
Reaction energy: -55 ± 2 kJ/mol

Reactant: CC(C)(Br)C1=CC1
Product: Br.CC(C)=C1C=C1
Reaction energy: +116 ± 2 kJ/mol

Reactant: CC(C)(Br)C1=CC1
Product: Br.C=C(C)C1=CC1
Reaction energy: +76 ± 2 kJ/mol

Reactant: CC(C)(Br)C1=CC1
Product: CC1(C)[C@H]2C[C@@]21Br
Reaction energy: -13 ± 2 kJ/mol